Lowest calculated barriers found (gas phase, no zero-point energy; relative to the pair in contact; products in contact; ±0.5 kcal/mol)

C=C/C=C\c1ccco1.[OH-]

| product | barrier (kcal/mol) | reaction energy (kcal/mol) |
|---|---|---|
| C=C/C=[C-]\c1ccco1.O | 7 | 5 |
| O.[CH-]=C/C=C\c1ccco1 | 12 | 10 |
| C=[C-]/C=C\c1ccco1.O | 16 | 9 |